Isomers by computed energy, kcal/mol (gas phase, no zero-point energy; best shapes found; machine-learned potential)

[NH2+]=CC=O  0.0
NCC#[O+]  7.7 ± 0.3
N=CC=[OH+]  18.4 ± 0.3
[NH2+]1[C@@H]2O[C@H]12  64.7 ± 0.3

C=C/C(Br)=C1\C(C)CC1(C)C  0.0
CC/C=C(/Br)C1=CCC1(C)C  5.3 ± 0.8
C/C=C(/Br)[C@@]12C[C@@H]1CC2(C)C  9.6 ± 0.8

C/C(N)=N\C(Cl)=N/O  0.0
CC1(N)N=C(Cl)NO1  2.6 ± 0.6
C/C(N)=N/C(Cl)=[NH+]\[O-]  5.7 ± 0.6
C/C(N)=N\C(Cl)=[NH+]/[O-]  9.8 ± 0.6
C/C(N)=N/C(Cl)N=O  18.6 ± 0.6

CCSC(=O)OCO  0.0
CCSCC(=O)OO  58.5 ± 0.6
CCSC(=O)COO  68.0 ± 0.6
CCOCC(=S)OO  83.5 ± 0.6
CCSC1(OO)CO1  99.1 ± 0.6

NC1=C(C=O)C=CCN1O  0.0
N=C1/C(=C\O)C=CCN1O  2.7 ± 0.7
N=C1C(C=O)C=CCN1O  11.2 ± 0.7

C=C(C)CCCC  0.0
C=CCCCCC  3.4 ± 0.3
CCCCC1CC1  8.7 ± 0.3

[NH2+]=Cc1ccco1  0.0
N=CC1C=CC=[O+]1  38.3 ± 0.5
[NH2+]=CC=C=CC=O  40.0 ± 0.5
[NH2+]=CC#CCC=O  44.9 ± 0.5
[NH2+]=C=C1C=CCO1  46.1 ± 0.5
NC#C/C=C\C=[OH+]  48.6 ± 0.5

[SiH3]/C(S)=C1\C=CCC1  0.0
[SiH3]C(=S)C1=CCCC1  2.0 ± 0.6
[SiH2]=C(S)C1=CCCC1  20.5 ± 0.6

C=COC(=O)C(=O)S  0.0
O=C1OCCOC1=S  1.6 ± 0.6
C=COC(=S)C(=O)O  4.3 ± 0.6
O=C=C(S)OCC=O  35.6 ± 0.6

CCC(C)[C+](F)F  0.0
CC(C)C[C+](F)F  0.6 ± 0.5
C[CH+]C(C)C(F)F  3.1 ± 0.5